Calculated barriers for different R in [R]C1=CC(=O)C=CC1=O with silane (addition) (gas phase, electronic energies; relative to separate molecules; closed-shell steps only; lowest routes found; from a machine-learned potential, ±4 kJ/mol)

R = formyl: O=CC1=CC(=O)C=CC1=O.[SiH4] → O=CC1=C(O[SiH3])C=CC(=O)C1

| R | barrier (kJ/mol) | reaction energy (kJ/mol) |
|---|---|---|
| dihydroxyboryl | 270 | -156 |
| dimethylphosphino | 254 | -165 |
| cyclopropyl | 253 | -157 |
| formyl | 234 | -180 |
| hydroxymethyl | 252 | -153 |
| carboxy | 231 | -198 |
| chloro | 239 | -169 |